Calculated reactions (gas phase, no zero-point energy)

# C=CN(C)C(=O)C#CCl

| product | barrier (kcal/mol) | kind |
|---|---|---|
| C/N=C/CC(Cl)=C=C=O | 36 ± 1 | [3,3] sigmatropic shift |
| C=CN(C)C(Cl)=C=C=O | 60 ± 1 | [1,3] shift of a group |
| C=C=NC.O=C=C=CCl | 68 ± 1 |  |


# CC(OCP)N(C)CN

| product | barrier (kcal/mol) | kind |
|---|---|---|
| C=P.CC(O)N(C)CN | 50 ± 1 |  |
| C=N.CNC(C)OCP | 60 ± 1 |  |
| C.CC1OCPN1CN | 98 ± 1 | loss of methane |


# C=C/C(CN)=C(\C)C=O

| product | barrier (kcal/mol) | kind |
|---|---|---|
| C=CC(=C\N)/C(C)=C\O | 33 ± 1 | [1,5] hydrogen shift |
| C=CC1(/C(C)=C\O)CN1 | 39 ± 1 |  |
| C=C(C=O)/C(=C\C)CN | 39 ± 1 | [1,5] hydrogen shift |
| C=C=C(CN)/C(C)=C\O | 74 ± 1 | [1,5] hydrogen shift |


# CSCC1CCN1O

| product | barrier (kcal/mol) | kind |
|---|---|---|
| C=CCSC.C=NO | 53 ± 2 | retro-[2+2] cycloaddition |
| CSCC1=NCC1.O | 63 ± 1 | loss of water |
| CSCC1CC=N1.O | 66 ± 1 | loss of water |
| CCC(CSC)N=O | 94 ± 1 |  |